Loss of hydrogen chloride, calculated reaction energy and barrier (electronic energies, gas phase; products apart; closed-shell steps only)

(reaction energy, barrier; kcal/mol)
C=CC([SiH3])(Cl)SSCC>>C=CC(=[SiH2])SSCC.Cl  28 ± 1  50 ± 1
S[C@@]1(Cl)O[C@@H]1Br>>Cl.S=C1OC1Br  11 ± 1  43 ± 1
C=C=C=C(Cl)C(N)F>>C=C=C=C=C(N)F.Cl  28 ± 1  75 ± 2
C=C(CBr)C(C)(N)Cl>>C=C(CBr)C(C)=N.Cl  12 ± 1  22 ± 1
N/C=N\C(Cl)C=O>>Cl.N=C/N=C/C=O  21 ± 1  18 ± 1
FCC1BCCN1Cl>>Cl.FCC1=NCCB1  -13 ± 1  47 ± 1
CCC(Cl)C(C)=C=CO>>CC/C=C(/C)C#CO.Cl  24 ± 1  56 ± 1
CC#CC(C)(Cl)N=N>>C=C(C#CC)N=N.Cl  14 ± 1  54 ± 1
CSC1(Cl)NC1=S>>CSC1=NC1=S.Cl  7 ± 1  35 ± 1
CCSC(F)(Cl)CCF>>CCS/C(F)=C/CF.Cl  18 ± 1  45 ± 1
CC1(Cl)N=C1N>>CC1=NC1=N.Cl  25 ± 1  25 ± 1
C=C[C@@H](Cl)[C@@H]1CCCC1=O>>C=C/C=C1/CCCC1=O.Cl  13 ± 1  54 ± 1
C=C(N=O)C(N)Cl>>C=C(C=N)N=O.Cl  15 ± 2  26 ± 1